Loss of hydrogen, calculated (gas phase, electronic energies; products apart; closed-shell steps only; ±0.019 eV)

(barrier, reaction energy; eV)
N/C=C(\P)O[SiH]1CC1>>N=CC(=P)O[SiH]1CC1.[H][H]  2.72  +1.20
C/N=C(\C)ON>>C=NC(=C)ON.[H][H]  3.19  +1.98
ClC1C=CCO1>>Clc1ccco1.[H][H]  2.70  +0.93
C=C(O)/N=N\[SiH2]C>>C=C1N=N[SiH](C)O1.[H][H]  1.34  -0.94
NC1=C(CCl)C(F)OCO1>>N=C1OCOC(F)/C1=C/Cl.[H][H]  3.42  +1.83
ClC1CC=CN1>>ClC1C=CC=N1.[H][H]  3.20  +1.44
CC(F)([SiH3])C[SiH3]>>FC1([SiH3])C[SiH2]C1.[H][H]  3.67  +1.30
COCC(N)S>>COCC(N)=S.[H][H]  3.35  +0.63
CC(C)(C=N)CO>>CC(C)(C=N)C=O.[H][H]  4.09  +1.23
CC(O)C(=N)Cl>>CC(=O)C(=N)Cl.[H][H]  4.08  +1.13